Calculated reactions, lowest barriers found (electronic energies, gas phase; reactants and products apart; closed-shell steps only; machine-learned potential)

From O=NC1C=C1O.ONCBr

| product | reaction energy (kcal/mol) | barrier (kcal/mol) |
|---|---|---|
| O=N[C@@H]1C[C@]1(O)ONCBr | -41.7 ± 0.7 | 35.8 ± 0.7 |

From CC(Br)/C=N/CCO

| product | reaction energy (kcal/mol) | barrier (kcal/mol) |
|---|---|---|
| C=NCC(C)Br.C=O | 23.9 ± 0.6 | 52.8 ± 0.6 |
| C[C@@H](Br)[C@H]1NCCO1 | -6.7 ± 0.6 | 61.0 ± 0.6 |

From C=C1NCON1.OCC(O)CS

| product | reaction energy (kcal/mol) | barrier (kcal/mol) |
|---|---|---|
| OC[C@@H](CS)OC[C@H]1NCON1 | -10.7 ± 0.8 | 66.9 ± 0.8 |
| OC[C@@H](CS)OC[C@@H]1NCON1 | -9.1 ± 0.8 | 69.2 ± 0.8 |
| O[C@@H](CS)COC[C@H]1NCON1 | -12.8 ± 0.8 | 69.4 ± 0.8 |

From O=CC1=NCN(S)/C1=C\S

| product | reaction energy (kcal/mol) | barrier (kcal/mol) |
|---|---|---|
| O=CC1=NCN=C1C=S.S | 5.9 ± 0.7 | 31.4 ± 0.7 |
| O=Cc1ncn(S)c1CS | -23.3 ± 0.7 | 78.1 ± 0.7 |

From CCC#CC/C(O)=C\O

| product | reaction energy (kcal/mol) | barrier (kcal/mol) |
|---|---|---|
| CC/C=C1\CC1(O)C=O | -4.3 ± 0.4 | 41.9 ± 0.4 |
| CCC#CCC(=O)CO | -12.7 ± 0.4 | 60.4 ± 0.4 |
| CCC1=CC1/C(O)=C\O | 18.1 ± 0.4 | 79.9 ± 0.4 |

From C=CC1=C(SOC)C(SN)C1

| product | reaction energy (kcal/mol) | barrier (kcal/mol) |
|---|---|---|
| C=C[C@@H]1C[C@H](SN)C1=S.C=O | 5.3 ± 0.8 | 43.0 ± 0.8 |
| C/C=C1\CC(SN)=C1SOC | 0.9 ± 0.8 | 77.4 ± 0.8 |

From CC1(OCBr)CCC1

| product | reaction energy (kcal/mol) | barrier (kcal/mol) |
|---|---|---|
| C=C1CCC1.OCBr | 21.9 ± 0.6 | 64.8 ± 0.6 |
| CC1=CCC1.OCBr | 21.1 ± 0.6 | 69.0 ± 0.6 |
| C=C.C=C(C)OCBr | 23.3 ± 0.6 | 70.7 ± 2.1 |
| C=CC(C)(C)OCBr | -2.1 ± 0.6 | 80.9 ± 2.1 |
| C=C(CCC)OCBr | -2.2 ± 0.6 | 100.4 ± 0.6 |

From [BH3-]/[O+]=C(/C)OC(=O)CN

| product | reaction energy (kcal/mol) | barrier (kcal/mol) |
|---|---|---|
| BOC(C)=O.NCC=O | -19.0 ± 0.6 | 8.6 ± 0.6 |
| BOC(C)OC(=O)CN | -36.9 ± 0.6 | 14.2 ± 0.6 |